Calculated relative energies of isomers, kcal/mol (gas phase, no zero-point energy; best shapes found; from a machine-learned potential)

CC(O)(CC=O)CCF  0.0
CC(O)(/C=C/O)CCF  11.2 ± 0.6
C[C@]1(CCF)O[C@@H]1CO  22.4 ± 0.6

---

C/C=C1\CC1NN=S  0.0
CC(SN=N)C1=CC1  12.4 ± 0.6
CC1SN(N)C12C=C2  17.5 ± 0.6

---

NS(=O)(=O)CCC(=O)O  0.0
N=S(=O)(O)CCC(=O)O  25.1 ± 0.6
N=S1(=O)CCC(O)(O)O1  33.6 ± 0.6
NS(=O)(O)=CCC(=O)O  43.3 ± 0.6
NS1(=O)=CCC(O)(O)O1  60.6 ± 0.6

---

CS(=O)C/C([O-])=C/CCC=O  0.0
CS(=O)/C=C(\[O-])C1CCC1O  8.0 ± 0.8
CS(=O)C/C([O-])=C/C/C=C/O  13.1 ± 0.8

---

COCN=C=C(C)S  0.0
CC#CN(S)COC  23.5 ± 0.6
CC=C=[N+]([S-])COC  26.7 ± 0.6

---

CP1OC(=O)C12C=N2  0.0
CP1N=CC12OC2=O  12.1 ± 0.6
C/P=N\C=C1\OC1=O  23.5 ± 0.6
CP1N2[C]C21C(=O)O  43.4 ± 0.6

---

NC1CS/C(=N/C=O)C1  0.0
N=C1CC(/N=C\O)CS1  3.2 ± 0.6
C=C(/N=C\O)SCC=N  25.4 ± 0.6
O[C@H]1N=C2C[C@H](CS2)N1  35.7 ± 0.6

---

NC(=O)C(=S)OC(=S)Cl  0.0
N=C(O)C(=S)OC(=S)Cl  13.2 ± 0.6
O=C=C(S)NSC(=O)Cl  15.5 ± 0.6
O=C1NC1(S)OC(=S)Cl  36.2 ± 0.6

---

CS(=O)(=O)CS(N)(=O)=O  0.0
CS(=O)(=O)CS(=N)(=O)O  22.6 ± 0.6
CS(=O)(=O)C=S(N)(=O)O  29.9 ± 0.6
CS(=O)(O)=CS(N)(=O)=O  30.3 ± 0.6
C=S(=O)(O)CS(N)(=O)=O  38.5 ± 0.7

---

N#CO/C(=N\N)[SiH2]C(=O)Cl  0.0
N/N=C1\OC(N=O)=C(Cl)[SiH2]1  44.9 ± 2.1
N/N=C1\OC2=NOC2(Cl)[SiH2]1  55.6 ± 0.7
N=N[C][SiH2]C1(Cl)ON=C1O  60.5 ± 0.7
NN1[C]N2OC(Cl)([SiH2]1)C2=O  62.8 ± 0.7
NN=C=[SiH]C1(Cl)ONC1=O  68.0 ± 0.7